Computed reactions and barriers (gas phase, electronic energies; relative to separate molecules; from a machine-learned potential, ±2 kcal/mol)

C=C1[S:1][C:2]1(C)F.O=CC(=O)[N:3]=O>>C=C1[S:1][N+:3]([O-])(C(=O)C=O)[C:2]1(C)F
broken S1-C2; formed S1-N3, C2-N3
energy change -18.7 kcal/mol, activation energy 19.1 kcal/mol

C=[C:1]1C(C)(F)[S:2]1.O=CC(=O)[N:3]=O>>C=[C:1](C(C)(F)[S-:2])[N+:3](=O)C(=O)C=O
broken C1-S2; formed C1-N3
energy change -17.4 kcal/mol, activation energy 34.0 kcal/mol